Calculated relative energies of isomers, kcal/mol (electronic energies, gas phase; best shapes found; from a machine-learned potential, ±0.7 kcal/mol)

isomer,energy
C[C@H]1CSC=C2CCC[C@H]21,0
C[C@H]1CSC[C@@H]2CC=C[C@H]21,4
C=CCC1=CC(C)CSC1,19